Easiest reactions found, calculated (electronic energies, gas phase; products apart, ions in contact; ±0.7 kcal/mol)

**C=CC(C)(C)/C(=N\C)OC**
  C=N[C@]1(OC)[C@H](C)C1(C)C   barrier 45.4 kcal/mol, ΔE 11.4 kcal/mol
  COC1=NCC(C)C1(C)C   barrier 81.8 kcal/mol, ΔE -27.9 kcal/mol
  COC1=NCCCC1(C)C   barrier 91.4 kcal/mol, ΔE -28.2 kcal/mol

**NC(F)(Cl)/N=C/COCS**
  Cl.N=C(F)/N=C/COCS   barrier 27.3 kcal/mol, ΔE 11.8 kcal/mol  (loss of hydrogen chloride)
  N/C(F)=N\C(Cl)COCS   barrier 28.3 kcal/mol, ΔE -10.6 kcal/mol  ([1,3] shift of a group)
  F.N=C(Cl)/N=C/COCS   barrier 41.2 kcal/mol, ΔE 12.9 kcal/mol  (loss of hydrogen fluoride)
  C=S.NC(F)(Cl)/N=C/CO   barrier 43.5 kcal/mol, ΔE 16.4 kcal/mol

**CC12CC(N)=C(NN1)O2**
  CC(=N)CC(=[NH2+])C(=N)[O-]   barrier 11.1 kcal/mol, ΔE -65.8 kcal/mol
  C[C@]12CC(=N)[C@H](NN1)O2   barrier 30.9 kcal/mol, ΔE -47.8 kcal/mol  ([1,3] hydrogen shift)

**CCNC(Br)C(C)(C)C=N**
  CC/[NH+]=C/C(C)(C)C=N.[Br-]   barrier 19.6 kcal/mol, ΔE 10.2 kcal/mol  (dissociation)
  C=CNC(Br)C(C)(C)CN   barrier 66.5 kcal/mol, ΔE 5.5 kcal/mol
  C#N.CCNC(Br)C(C)C   barrier 97.8 kcal/mol, ΔE 10.1 kcal/mol  (loss of hydrogen cyanide)
  CC(C)C=N.CC/N=C\Br   barrier 110.0 kcal/mol, ΔE 23.0 kcal/mol